Calculated relative energies of isomers, kcal/mol (electronic energies, gas phase; best shapes found; ±0.5 kcal/mol)

| isomer | energy |
|---|---|
| C=C(S[SiH3])C(C)F | 0 |
| C/C(F)=C(/S)C[SiH3] | 12 |
| C/C(S)=C(/F)C[SiH3] | 13 |
| CC(=S)C(C)(F)[SiH3] | 13 |
| C=C(S)C(C)(F)[SiH3] | 19 |
| C[C@@]1(F)[SiH2][C@]1(C)S | 30 |

| isomer | energy |
|---|---|
| C[C@H]1C[C@H](O)[C@@H](Br)O1 | 0 |
| CC(CC=O)OCBr | 12 |
| CC(/C=C/O)OCBr | 21 |
| O[C@@H]1C[C@H](OCBr)C1 | 25 |